Calculated relative energies of isomers, kcal/mol (gas phase, electronic energies; best shapes found; ±0.6 kcal/mol)

isomer,energy
C[C@@H]1C(=N)OC[C@@H]1F,0.0
N=C1OCCCC1F,5.0
C=CC(=N)OCCF,19.8